Computed reactions and their energies (gas phase, electronic energies; reactants and products apart; closed-shell steps only; machine-learned potential)

Reactions of FCC(F)=C=CCBr
- C=C/C(Br)=C(\F)CF: reaction energy -15.1 ± 0.6 kcal/mol
- FC/C(F)=C1/CC1Br: reaction energy +3.2 ± 0.6 kcal/mol
- C=C(F)/C(F)=C/CBr: reaction energy -21.1 ± 0.6 kcal/mol
- FCC#CC(F)CBr: reaction energy +0.6 ± 0.6 kcal/mol
- C=C(F)C#CCBr.F: reaction energy +7.8 ± 0.6 kcal/mol
- F.FCC#C/C=C/Br: reaction energy +10.2 ± 0.6 kcal/mol
- F.FCC#C/C=C\Br: reaction energy +9.6 ± 0.6 kcal/mol
- F.FC=C=C=CCBr: reaction energy +18.2 ± 0.6 kcal/mol


Reactions of C=CC(S)CC.O/C=C1\CCN1
- CC[C@H](S)CC[C@@]1(C=O)CCN1: reaction energy -36.6 ± 0.8 kcal/mol
- CC[C@H](S)CC[C@]1(C=O)CCN1: reaction energy -37.1 ± 0.8 kcal/mol
- CC[C@H](S)CC[C@@H](O)C1=NCC1: reaction energy -34.9 ± 0.8 kcal/mol
- CC[C@H](S)[C@@H](C)[C@@H](O)C1=NCC1: reaction energy -32.9 ± 0.8 kcal/mol


Reactions of CON(C=N)C=O
- C#N.CO/N=C/O: reaction energy +16.4 ± 0.5 kcal/mol
- C=O.N/C=N\C=O: reaction energy -26.2 ± 0.5 kcal/mol
- C=O.N=C/N=C/O: reaction energy -14.2 ± 0.5 kcal/mol
- C=O.N=C/N=C\O: reaction energy -19.1 ± 0.5 kcal/mol


Reactions of C=C[C@](S)(C(=C)C)[C@H](C)O
- C=C[C@@]1(S)[C@H](C)OC1(C)C: reaction energy +1.1 ± 0.7 kcal/mol
- C=C[C-]([SH2+])C(=C)C.CC=O: reaction energy +64.1 ± 0.7 kcal/mol
- C#CC.C/C=C(\S)C(C)O: reaction energy +29.2 ± 0.7 kcal/mol
- C#C.CC(C)=C(S)C(C)O: reaction energy +35.3 ± 0.7 kcal/mol
- C=C[C@@]1(S)[C@@H](O)CC1(C)C: reaction energy +0.6 ± 0.7 kcal/mol
- C=C(C)[C@@]1(S)CCO[C@H]1C: reaction energy -10.4 ± 0.7 kcal/mol


Reactions of CSN1OOSCC1O
- CSN1OS(=O)CC1O: reaction energy -59.6 ± 0.6 kcal/mol


Reactions of C[C@H](N)[C@@](C)(ON)[C@@H](Cl)CO
- C=C(Cl)[C@](C)(ON)[C@H](C)N.O: reaction energy +14.1 ± 0.8 kcal/mol
- C=C[C@@](C)(ON)[C@@H](Cl)CO.N: reaction energy +17.2 ± 0.8 kcal/mol


Reactions of CCN(C)C(F)Cl
- CCN(C)[C]Cl.F: reaction energy +37.8 ± 0.5 kcal/mol
- C=C.CNC(F)Cl: reaction energy +22.3 ± 0.5 kcal/mol
- CN(CF)CCCl: reaction energy +3.1 ± 0.5 kcal/mol


Reactions of CC1=NSC(C)(N)O/C1=C/N
- CC1=NS[C@](C)(N)[C@@H](N)C1=O: reaction energy -14.0 ± 0.8 kcal/mol
- CC(=C=CN)N=S.CC(N)=O: reaction energy +42.2 ± 2.1 kcal/mol
- CC(=N)S/N=C(C)\C(O)=C/N: reaction energy +9.4 ± 0.8 kcal/mol
- C/C(N=S)=C1/O[C@](C)(N)[C@H]1N: reaction energy +28.5 ± 2.1 kcal/mol
- CC1=NS[C@](C)(N)O[C@@]12CN2: reaction energy +14.8 ± 0.8 kcal/mol
- C.CC1=NSC(=N)O/C1=C/N: reaction energy +15.4 ± 0.8 kcal/mol


Reactions of COCC(C=O)ON
- COC/C=C/O.N=O: reaction energy +31.6 ± 0.6 kcal/mol
- COC[C@H]1ON[C@H]1O: reaction energy +9.2 ± 0.6 kcal/mol
- COC/C(=C/O)ON: reaction energy +4.2 ± 0.6 kcal/mol
- C=C(C=O)ON.CO: reaction energy +10.8 ± 0.6 kcal/mol
- COC/C(=C\O)ON: reaction energy +5.9 ± 0.6 kcal/mol


Reactions of COP(=O)(OC)OC.O
- COP(O)(O)(OC)OC: reaction energy +9.9 ± 0.6 kcal/mol
- CO.COP(=O)(O)OC: reaction energy +2.7 ± 0.6 kcal/mol


Reactions of [BH3-]C(C=[N+](C)C)c1ccncc1
- BC(CN(C)C)c1ccncc1: reaction energy -7.2 ± 0.8 kcal/mol


Reactions of C/C=N/CSCC
- C=NCC.CC=S: reaction energy +24.9 ± 0.5 kcal/mol
- C=CNCSCC: reaction energy +4.1 ± 0.5 kcal/mol
- C/C=N/CS.C=C: reaction energy +25.7 ± 0.5 kcal/mol
- CCC(C)/N=C\S: reaction energy -4.0 ± 0.5 kcal/mol
- C[C@H]1NCS[C@H]1C: reaction energy -14.6 ± 0.5 kcal/mol